Calculated relative energies of isomers, kJ/mol (electronic energies, gas phase; best shapes found; from a machine-learned potential, ±2 kJ/mol)

CC(C)(F)/C=C/CN  0
CC(/C=C/CN)CF  28
C[C@H](CF)[C@H]1C[C@@H]1N  52
C[C@H](CF)C[C@H]1CN1  66
CC(/C=[C-]/C[NH3+])CF  313

---

C[C@]1(O)[C@H]2OCO[C@H]21  0
C[C@H](O)[C@@H]1[CH-][O+]=CO1  140
C=[O+][CH-]C(C)(O)C=O  150